Isomers, calculated energies in kcal/mol (gas phase, electronic energies; best shapes found; machine-learned potential)

isomer,energy
C=C1CC(C#N)=C(C=O)O1,0.0
N#CC1=C(C=O)OCC=C1,0.3 ± 0.7
C=C/C=C(/C#N)C(=O)C=O,6.9 ± 0.7
C=C=C/C(C#N)=C(\O)C=O,13.7 ± 0.7

isomer,energy
CCC(C)(C)C1CS1,0.0
CCC(C)(C)/C=C/S,3.2 ± 0.6
C=CC(C)C(C)(C)S,4.3 ± 0.6
C[C@H]1[C@@H](CS)C1(C)C,9.7 ± 0.6

isomer,energy
CB/N=C\OC,0.0
COC1BN1C,34.0 ± 0.4
COC1=[N+](C)[BH2-]1,42.5 ± 0.4
C=[O+]/C=[BH-]\NC,44.6 ± 0.4
BC(N=C)OC,52.7 ± 0.4

isomer,energy
CS(=O)(=O)C(=O)C1=CCOCC=C1,0.0
C=C/C=C(/C(=O)S(C)(=O)=O)C1CO1,18.8 ± 0.9
C=C/C=C(/C(=O)S(=C)(=O)O)C1CO1,64.6 ± 0.9